[1,2] hydrogen shift, calculated barrier (gas phase, no zero-point energy; closed-shell steps only; from a machine-learned potential, ±2 kJ/mol)

barrier in kJ/mol
CC/N=C/C#C/C(CO)=N\S → CC/N=C/C#C/C(CO)=[NH+]\[S-]: 214
C=CC(C)N1CC=N1 → C=CC(C)[N+]1=CC[N-]1: 207
COCSC/C=C1/C=CC=[S+]1 → COC/[S+]=C\Cc1cccs1: 111
CC1([C@@H]2N[C@H]2N)CC1 → CC1([C-]2[NH2+]C2N)CC1: 271
CCC1SCN=C1C → CCC1SC=[NH+][C-]1C: 308
C/C(C[C@@H]1CN[C@H]1C)=N/S → C/C(C[C@@H]1CN[C@H]1C)=[NH+]/[S-]: 205
CC1(C(=O)Cl)N=CCCC1=S → CC1(C(=O)Cl)N[C]CCC1=S: 339
C/C(C=C(O)O)=N\S → C/C(C=C(O)O)=[NH+]\[S-]: 243
C=NCC/C(F)=N/C → [CH]NCC/C(F)=N/C: 350
CCC#C/C(Br)=N\C → C=[NH+][C-](Br)C#CCC: 293
C/N=C1/C=C(C)C1=O → C=[NH+]C1=C([O-])C(C)=C1: 311
CN1CN=C=C1CF → Cn1c[nH+][c-]c1CF: 133